Calculated reactions (gas phase, no zero-point energy; products apart; ±3 kJ/mol)

CC[C:1](C(=N)C(C)C)([NH2:2])[OH:3] → CC[C:1](C(=N)C(C)C)=[O:3].[NH3:2] (loss of ammonia): broken C1-N2, O3-H4; formed N2-H4; activation energy 155 kJ/mol, energy change +28 kJ/mol

CC[C:1](C(=N)C(C)C)([NH2:2])[OH:3] → CC[C:1](C(=N)C(C)C)=[NH:2].[OH2:3] (loss of water): broken C1-O3, N2-H4; formed O3-H4; activation energy 230 kJ/mol, energy change +43 kJ/mol

CC(C)C(=N)C(O)([CH2:1]C)[NH2:2] → CC(C)C(=N)C(O)([CH-:1]C)[NH3+:2] ([1,3] hydrogen shift): broken C1-H3; formed N2-H3; activation energy 286 kJ/mol, energy change +258 kJ/mol